Lowest calculated barriers found (gas phase, no zero-point energy; products apart)

reaction, reaction energy, barrier (kJ/mol)
OOCC(O)CC1CC1>>C=O.O.O=CCC1CC1  -137 ± 2  156 ± 2
OOCC(O)CC1CC1>>O.O/C=C(/O)CC1CC1  -188 ± 2  234 ± 2
OOCC(O)CC1CC1>>C=CCCC(O)COO  -15 ± 2  307 ± 9
OOCC(O)CC1CC1>>CC/C=C/C(O)COO  -16 ± 2  343 ± 8
OOCC(O)CC1CC1>>CC1CC1.O=CCOO  70 ± 2  378 ± 2